[1,4] hydrogen shift: 6 computed examples (electronic energies, gas phase; closed-shell steps only; machine-learned potential, ±0.6 kcal/mol)

reaction energy, barrier in kcal/mol
CP(C)CCN=[N+]=[N-] | CP(C)C/C=N\N=N | 10.1 | 61.4
COCCCN=[N+]=[N-] | COCC/C=N/N=N | 10.8 | 62.3
C#CCC(C)N=[N+]=[N-] | C#CC/C(C)=N/N=N | 10.4 | 61.1
CC(=O)CCCN=[N+]=[N-] | CC(=O)CC/C=N\N=N | 11.5 | 64.8
CC(=O)OC(C)N=[N+]=[N-] | CC(=O)O/C(C)=N\N=N | 12.5 | 65.2
CSCCN=[N+]=[N-] | CSC/C=N\N=N | 13.6 | 63.8